Dissociation, calculated (electronic energies, gas phase; products in contact; from a machine-learned potential)

barrier, reaction energy in kcal/mol
C[C@]1(N=O)N=NSC[C@@H]1O → CC1=NN=[S+]CC1O.[N-]=O: 20.1 ± 2.1, 19.1 ± 2.1
CCN[C@H](SC)[C@@H](Cl)NC → CCNC(/C=[NH+]/C)SC.[Cl-]: 29.5 ± 0.7, 8.6 ± 0.7
CC/C(OOC)=C(\O)SS → CCC(=O)/C(O)=[S+]/S.C[O-]: 3.8 ± 0.7, 2.9 ± 2.1
C/C=C(\OSN)C(C)O → C/C=C(\[O-])C(C)O.[NH2+]=S: 35.2 ± 2.1, 29.0 ± 2.1
CCC(Br)NP → CC/C=[NH+]/P.[Br-]: 22.9 ± 0.4, 14.4 ± 0.5